Calculated reaction energies (gas phase, electronic energies; products apart; ±0.03 eV)

C[C@]1(C(=N)Cl)C[C@@H](S)[C@H]1F

| product | reaction energy (eV) |
|---|---|
| C[C@@]12C[C@@H](S[C@]1(N)Cl)[C@H]2F | -0.16 |
| C[C@]1(C#N)C[C@@H](S)[C@H]1F.Cl | 0.26 |
| CC(C)(C(=N)Cl)C(F)C=S | -0.04 |
| C[C@]1(Cl)C(=N)C[C@@H](S)[C@H]1F | -0.52 |
| C[C@@H]1C[C@@H](S)[C@H]1F.N#CCl | 1.04 |